Computed activation energies (gas phase, electronic energies; closed-shell steps only; machine-learned potential, ±0.03 eV)

reaction, barrier (eV)
CCOC(C)(F)C(C)(N)N>>CCOC(C)(F)C(C)=N.N  2.57
CCOC(C)(F)C(C)(N)N>>C=C.CC(N)(N)C(C)(O)F  2.94
CCOC(C)(F)C(C)(N)N>>C=C(N)C(C)(F)OCC.N  3.12
CCOC(C)(F)C(C)(N)N>>C=C(F)C(C)(N)N.CCO  3.29
CCOC(C)(F)C(C)(N)N>>CCOC(N)(F)C(C)(C)N  5.18